Lowest calculated barriers found (gas phase, no zero-point energy; relative to separate molecules; products in contact; from a machine-learned potential)

reaction, barrier, reaction energy (eV)
FC(F)CN=C=S.O=[O+][O-] >> FC(F)C/N=C1\OOOS1  0.64 ± 0.04  -1.14 ± 0.03
FC(F)CN=C=S.O=[O+][O-] >> FC(F)/C=N\C#[S+].[O-]OO  1.04 ± 0.09  0.41 ± 0.09
FC(F)CN=C=S.O=[O+][O-] >> OOOC(N=C=S)C(F)F  1.11 ± 0.09  -1.85 ± 0.03
FC(F)CN=C=S.O=[O+][O-] >> OOOC(F)(F)CN=C=S  1.32 ± 0.09  -2.23 ± 0.03
CC(=O)CN=C=S.O=[O+][O-] >> CC(=O)C/N=C1\OOOS1  0.59 ± 0.05  -1.10 ± 0.04
CC(=O)CN=C=S.O=[O+][O-] >> CC(=O)C(N=C=S)OOO  0.88 ± 0.10  -1.90 ± 0.04